Isomers by computed energy, kcal/mol (gas phase, electronic energies; best shapes found; from a machine-learned potential)

isomer,energy
C[C@H]1OCC=N[C@@H]1O,0
CCOC/C=N\C=O,10 ± 1
CC(C=O)OCC=N,14 ± 1

---

isomer,energy
C/C=C1/C=C(C=S)B(C)C1,0
C=CC#CC(C=[SH+])=[B-](C)C,30 ± 1
CC#C/C=C(/C=S)B(C)C,31 ± 1
C[B-](C)=C1C=C=C(C)[S+]=C1,31 ± 1
C=C=C=CC(C=S)B(C)C,50 ± 1
CB1C(C)=C=CC1(C)C=S,69 ± 2

---

isomer,energy
O/C=C/OC1CCCC1,0
O=CCOCC1CCC1,12 ± 1
O/C=C/OCC1CCC1,20 ± 1

---

isomer,energy
CS(=O)/C=C/OCC(C)(C)C,0
[CH2-][S+](O)/C=C/OCC(C)(C)C,31 ± 1
C=S(=O)=CCOCC(C)(C)C,50 ± 1